Easiest reactions found, calculated (gas phase, electronic energies; reactants and products apart; closed-shell steps only; machine-learned potential)

C=C1CSN1C.C=C1NC1=O
→ CN1SCC1CCC1=NC1=O: barrier 25.5 ± 2.1 kcal/mol, reaction energy -32.2 ± 0.8 kcal/mol
→ C=C1N=C1OCC1CSN1C: barrier 46.5 ± 0.8 kcal/mol, reaction energy -5.5 ± 0.8 kcal/mol

* * *

CC(C)(C)N(N)OBr
→ CC(C)(C)N=N.OBr: barrier 31.7 ± 0.6 kcal/mol, reaction energy -1.7 ± 0.6 kcal/mol

* * *

CC(C)N=C=C(F)C(C)O
→ C=CC.C[C@@H](O)[C@H](F)C#N: barrier 37.1 ± 0.7 kcal/mol, reaction energy -7.2 ± 0.7 kcal/mol
→ CC(C)[NH+]=C=C(F)C(C)[O-]: barrier 51.8 ± 0.7 kcal/mol, reaction energy 50.1 ± 0.7 kcal/mol
→ CC(C)/N=C1\O[C@@H](C)[C@@H]1F: barrier 63.0 ± 0.7 kcal/mol, reaction energy -16.6 ± 0.7 kcal/mol
→ CC(C)=NC#CC(C)O.F: barrier 81.7 ± 0.7 kcal/mol, reaction energy 8.9 ± 0.7 kcal/mol

* * *

CNOC(C)(C)N=C=S
→ CC(C)=O.CNSC#N: barrier 51.9 ± 0.6 kcal/mol, reaction energy -11.3 ± 0.6 kcal/mol
→ C=N.CC(C)(O)N=C=S: barrier 57.4 ± 0.6 kcal/mol, reaction energy -16.0 ± 0.6 kcal/mol